Calculated reactions, lowest barriers found (gas phase, electronic energies; reactants and products apart; closed-shell steps only)

product, barrier, reaction energy (kcal/mol)

CNCS.O=C(F)OON1NS1
CN(CS)C(O)(F)OON1NS1	28.8 ± 0.8	-8.5 ± 0.8  (addition)

---

C/C([O-])=C/C(=O)CC(C)(C)C
C=C([O-])CC(=O)CC(C)(C)C	70.7 ± 0.5	+18.7 ± 0.5  ([1,3] hydrogen shift)

---

C/C=C\P.OC1(F)ONO1
CC(CP)OC1(F)ONO1	43.0 ± 0.7	-16.0 ± 0.7  (addition)
CCC(P)OC1(F)ONO1	43.6 ± 0.7	-12.8 ± 0.7  (addition)

---

C#CS[C@@H]1O[C@H]1C
CC(C=O)C=C=S	40.2 ± 0.5	-36.4 ± 0.5
C#CSC(C)C=O	43.9 ± 0.6	-20.3 ± 0.5
C#CSC(O)C=C	61.6 ± 0.5	-9.9 ± 0.5

---

BC1=C(F)CCC1
B[C@@]12CC[C@H]1[C@H]2F	73.4 ± 0.6	+30.6 ± 0.5
BC1C=C(F)CC1	86.3 ± 2.1	+7.3 ± 0.5
BC(=C)/C(F)=C\C	91.9 ± 0.5	+18.5 ± 0.5
BC1=C=CCC1.F	104.8 ± 0.5	+74.8 ± 2.1  (loss of hydrogen fluoride)

---

C#CC1NN1C.C=NC#CPC
C=NC(=C=PC)C(=C)C1NN1C	31.7 ± 0.8	-48.5 ± 0.8  (addition)